Computed barriers and reaction energies (gas phase, electronic energies; reactants and products apart; machine-learned potential, ±3 kJ/mol)

CON[C:1](=O)[Br:2].FC(Cl)[NH2:3]>>CON[C:1](=O)[NH:3]C(F)Cl.[BrH:2]
broken C1-Br2, N3-H4; formed C1-N3, Br2-H4
activation energy 79 kJ/mol, ΔE = -20 kJ/mol

CO[NH:1][C:2](=O)[Br:3].NC(F)Cl>>CO[N:1]=[C:2]=O.NC(F)Cl.[BrH:3]
broken N1-H4, C2-Br3; formed Br3-H4
activation energy 99 kJ/mol, ΔE = 101 kJ/mol

CON[C:1](Br)=[O:2].FC(Cl)[NH2:3]>>CON[C@:1](Br)([OH:2])[NH:3][C@@H](F)Cl
broken N3-H4; formed C1-N3, O2-H4
activation energy 167 kJ/mol, ΔE = 2 kJ/mol